Easiest reactions found, calculated (gas phase, electronic energies; reactants and products apart; closed-shell steps only; machine-learned potential, ±0.6 kcal/mol)

Reactions of CCC1=C(Cl)[C@H]2C[C@]1(N)O2

| product | barrier (kcal/mol) | reaction energy (kcal/mol) |
|---|---|---|
| CCC1=C(N)C[C@H]2O[C@@]12Cl | 15 | -19 |
| C=C/C(Cl)=C(/CC)C(N)=O | 32 | -39 |
| CC[C@]12O[C@@]1(N)CC=C2Cl | 34 | -20 |

Reactions of C=C=C(CC)C(=S)CN

| product | barrier (kcal/mol) | reaction energy (kcal/mol) |
|---|---|---|
| C=C/C(CC)=C1/SC1N | 41 | -10 |

Reactions of NC1(/N=C/CF)CC1

| product | barrier (kcal/mol) | reaction energy (kcal/mol) |
|---|---|---|
| NC1(N/C=C/F)CC1 | 69 | +4 |
| F/C=C/N=C1CC1.N | 70 | +28 |

Reactions of CC(C)NC=S.CC/C(N)=N/F

| product | barrier (kcal/mol) | reaction energy (kcal/mol) |
|---|---|---|
| CCC(N)(NF)S/C=N\C(C)C | 34 | +12 |

Reactions of CO[C@H]1C[C@@H]1CO

| product | barrier (kcal/mol) | reaction energy (kcal/mol) |
|---|---|---|
| C=CCC(O)OC | 69 | -17 |
| COC/C=C/CO | 71 | -5 |
| C=C1CC1OC.O | 79 | +24 |
| CO.OCC1C=C1 | 83 | +43 |
| CO.OCC1=CC1 | 84 | +41 |
| COC(O)C1CC1 | 97 | -9 |

Reactions of CC(=S)c1ccco1

| product | barrier (kcal/mol) | reaction energy (kcal/mol) |
|---|---|---|
| CC1=C2OC=CC2S1 | 48 | +39 |
| C=C(S)c1ccco1 | 59 | +7 |
| C=C1SC12C=CCO2 | 89 | +32 |